[R]CN=C=S with hydrogen sulfide (addition): computed barriers for 9 substituents R (gas phase, electronic energies; relative to separate molecules; lowest routes found; from a machine-learned potential)

R = trimethylsilyl: C[Si](C)(C)CN=C=S.S → C[Si](C)(C)CN=C(S)S

R,barrier / kcal/mol,reaction energy / kcal/mol
dihydroxyboryl,39.7 ± 0.6,-1.5 ± 0.6
difluoromethyl,34.6 ± 0.6,-3.9 ± 0.6
mercapto,34.8 ± 0.5,-3.2 ± 0.4
4-cyanophenyl,34.8 ± 0.9,-3.0 ± 0.9
fluoromethyl,35.2 ± 0.5,-2.7 ± 0.5
isopropyl,35.6 ± 0.6,-0.7 ± 0.6
methoxymethyl,35.6 ± 0.6,-2.0 ± 0.6
trimethylsilyl,37.7 ± 0.7,0.3 ± 0.6
methyl,35.0 ± 0.5,-1.3 ± 0.4